Loss of methylamine: 7 computed examples (gas phase, no zero-point energy; products apart; closed-shell steps only; ±0.03 eV)

(reaction energy; eV)
CN[C@@H](N)C[C@](C)(N)SC>>CN.CSC(C)(N)CC=N  0.76
CC(C)(Cl)CC(S)CN>>CC(C)(Cl)CC=S.CN  1.02
CSCC(=O)C(S)CN>>CN.CSCC(=O)C=S  1.18
CCC(N)(OC)OC>>CCC(=O)OC.CN  -0.29
CC(C)(Cl)CC(S)CN>>CC(C)(Cl)/C=C/S.CN  1.08
N=C(CN)c1ccc(N)cc1>>CN.N#Cc1ccc(N)cc1  0.38
COc1ccc(C(=N)CN)cc1>>CN.COc1ccc(C#N)cc1  0.34